Dissociation, calculated (gas phase, no zero-point energy; products in contact; from a machine-learned potential)

(barrier, reaction energy; kcal/mol)
- C/C=C(C)\C(N=O)=C(\C)OBr → C/C=C(/C)C(=[N+]=O)C(C)=O.[Br-]: 14.9 ± 2.1, -9.7 ± 2.2
- C=C([C@@](C)([SiH3])Cl)[C@](N)(O)Br → C=C(C(=[NH2+])O)C(C)([SiH3])Cl.[Br-]: 5.4 ± 0.7, -5.9 ± 0.7
- C/C(N)=C\C(=O)Cl → C/C(N)=C\C#[O+].[Cl-]: 36.7 ± 0.5, +17.5 ± 0.5
- C=C(C)C(Br)NCC → C=C(C)/C=[NH+]/CC.[Br-]: 16.7 ± 0.6, +4.1 ± 0.6